Ring closure (ring of 5), calculated reaction energy and barrier (gas phase, no zero-point energy; closed-shell steps only; machine-learned potential)

(reaction energy, barrier; eV)
C#CCC(Cl)C[S-] → [CH-]=C1CC(Cl)CS1: 0.73 ± 0.02, 0.77 ± 0.02
CC#CC(Cl)C[S-] → CC1=[C-]C(Cl)CS1: 0.22 ± 0.02, 0.49 ± 0.02
C#CC(Cl)C[S-] → ClC1[C-]=CSC1: 0.22 ± 0.02, 0.55 ± 0.02
O=[N+]([O-])c1ccc(Br)[nH]1 → [O-][N+]1=C2C=CC(Br)(N2)O1: 3.74 ± 0.03, 3.82 ± 0.03
C=C=C1C2=C(CN1OC)C2=S → C=C1SC2=C3CN(OC)C1=C32: 2.05 ± 0.10, 2.25 ± 0.03